Computed reactions and their energies (electronic energies, gas phase; products apart; machine-learned potential, ±0.5 kcal/mol)

CC(C#[C:1]C)=C(O)[OH:2]>>CC(=C=[CH:1]C)C(O)=[O:2]
broken O2–H3; formed C1–H3
ΔE = -19 kcal/mol

CC#CC(C)=[C:1]([OH:2])[OH:3]>>CC#CC(C)=[C:1]=[O:3].[OH2:2]
broken C1–O2, O3–H4; formed O2–H4
ΔE = 18 kcal/mol